Addition, calculated barrier and reaction energy (gas phase, no zero-point energy; relative to separate molecules; machine-learned potential, ±0.8 kcal/mol)

(barrier, reaction energy; kcal/mol)
- C=C(C)NCC.OC1=NSCC1 → CCNC(C)(C)N1SCC=C1O: 33.4, -4.1
- CC=C=C(N)N.CN1NC1(C)S → CCC(SC1(C)NN1C)=C(N)N: 47.0, -40.3
- FC1CC=C1S.O=C1NC=C1F → O=C1N[C@H]([C@]2(S)C=C[C@@H]2F)[C@H]1F: 22.8, -43.0
- C=C([SiH3])CO.N=C1OCC1Br → C=C([SiH3])CO[C@]1(N)OC[C@@H]1Br: 42.8, -14.4
- C=C=C(F)Cl.NC[SiH]1CO1 → C=C([NH2+]C[SiH]1CO1)[C-](F)Cl: 28.2, +16.1
- C=C(O)C1C=C1.N/C=C/ON → NOCC(N)CC(=O)C1C=C1: 28.6, -35.7
- C=C1SC1(C)N.CP/C=C(\O)F → C=C1S[C@]1(C)N[C@@](O)(F)CPC: 46.0, -23.8
- C/N=C/CN=O.C=C1PC1=N → C/N=C/C=N/OCC1PC1=N: 24.9, -43.4
- C=C1[C@H](Cl)[C@@H]1Cl.CCC#CP → CCC(=C=P)C[C@@H]1[C@@H](Cl)[C@H]1Cl: 22.4, -40.0
- C=CC(=S)CC.ClCC1CC=N1 → CCC(=S)[C@H](C)[C@H]1CC(CCl)=N1: 32.4, -26.6